Isomers, calculated energies in eV (electronic energies, gas phase; best shapes found; ±0.02 eV)

isomer,energy
NC1COCC(=O)O1,0.00
NC(=O)COCC=O,0.18
N=CCOCC(=O)O,0.36
NC1COC=C(O)O1,0.89
NC(O)COC=C=O,1.72